Ring closure (ring of 4): 6 computed examples (gas phase, no zero-point energy; machine-learned potential, ±0.6 kcal/mol)

(barrier, reaction energy; kcal/mol)
C=C=C=C(N)/C(CC)=C(\F)Cl>>C=C=C1C(N)=C(CC)C1(F)Cl  34  -9
C/N=C/N=C/C1CC1>>CN1C=NC1C1CC1  34  14
C=N/C(F)=C(/CS)N(C)N>>CN(N)C1(CS)CN=C1F  38  1
C=CC=C=C(C)C(O)=C=O>>C/C(C(O)=C=O)=C1/C=CC1  39  -3
C=N/N=C(\C)S>>CC1(S)CN=N1  47  13
C=C([SiH2]C)C(=O)[SiH2]C>>C[SiH2]C1=C([SiH2]C)OC1  48  20